Calculated relative energies of isomers, kcal/mol (gas phase, electronic energies; best shapes found; machine-learned potential, ±0.6 kcal/mol)

isomer,energy
N=C1CCCC(O)=N1,0
NC1=CCCC(O)=N1,3
NC1=NC(O)=CCC1,3
N=C1CCC=C(O)N1,6
NC1CC=CC(O)=N1,8
NC1=[NH+]C([O-])=CCC1,23
CC/C=C(/O)N=C=N,28

isomer,energy
C/[O+]=C1/N=C[BH-](Br)/C1=C\Cl,0
C/[O+]=C1/N=C(Br)[BH-]2C(Cl)C21,12
C/[O+]=C1/N=C(Br)[BH2-]/C1=C\Cl,24

isomer,energy
BNNC(C)(C)C#C,0
CC(C)(NN)C1=CB1,14
CC1(C)N[NH2+][BH-]2C=C21,31
CC1(C)NNC12BC2,41

isomer,energy
C=C1SNOC2=C1CSC2,0
C=C1ONSC2=C1CSC2,1
C=C1ON2SC(=C)[C@H]1[C@@H]2S,14
C=C1ONSC(=C)C1C=S,28

isomer,energy
CCCOC(=O)C=O,0
CC(CO)C(=O)C=O,8
C[C@H]1CO[C@@]1(O)C=O,19

isomer,energy
CCC(=CC(=O)S)CC,0
C=C/C(=C\C(O)S)CC,22
CCC1(/C=C(\O)S)CC1,26

isomer,energy
CC(=S)/N=C(/Cl)CCl,0
C=CS/N=C(/Cl)CCl,15
CC1SN1/C(Cl)=C/Cl,26

isomer,energy
N/C=C(\F)C(O)(O)CBr,0
NC[C@]1(F)O[C@@]1(O)CBr,10
NC[C@]1(F)O[C@]1(O)CBr,11
[NH2+]=C[C@H](F)[C@]([O-])(O)CBr,35
[NH2+]=C[C@H](F)[C@@]([O-])(O)CBr,38

isomer,energy
CCC[C@]1(N)S[C@]1(N)CN=N,0
CCCC(=N)C(N)(S)CN=N,3
CC/C=C(\N)C(N)(S)CN=N,4

isomer,energy
O=CC(F)CO,0
O/C=C(/F)CO,9
O[C@H]1OC[C@@H]1F,11